Lowest calculated barriers found (gas phase, no zero-point energy; products apart; closed-shell steps only; from a machine-learned potential)

# CCN(C)C(C)(O)CN
1. CC(=O)CN.CCNC; Ea = 34.9 ± 0.6 kcal/mol; reaction energy 9.0 ± 0.6 kcal/mol
2. C=C(CN)N(C)CC.O; Ea = 47.1 ± 0.6 kcal/mol; reaction energy 14.1 ± 0.6 kcal/mol
3. CCN(C)/C(C)=C/N.O; Ea = 50.2 ± 0.7 kcal/mol; reaction energy 13.5 ± 0.7 kcal/mol
4. C.CCN(C)C(=O)CN; Ea = 71.0 ± 0.7 kcal/mol; reaction energy -7.2 ± 0.6 kcal/mol
5. C=C.CNC(C)(O)CN; Ea = 73.2 ± 0.6 kcal/mol; reaction energy 17.4 ± 0.6 kcal/mol

# C/C(CBr)=C(\O)C=S
1. C=C(C)/C(O)=C\SBr; Ea = 31.9 ± 0.6 kcal/mol; reaction energy 8.6 ± 0.6 kcal/mol
2. C[C@]1(CBr)C(=O)[C@@H]1S; Ea = 33.6 ± 0.6 kcal/mol; reaction energy 23.4 ± 0.6 kcal/mol
3. CC(=C/Br)/C(O)=C\S; Ea = 39.1 ± 0.6 kcal/mol; reaction energy 12.9 ± 0.6 kcal/mol
4. CC1(CBr)SC=C1O; Ea = 40.8 ± 2.1 kcal/mol; reaction energy 8.1 ± 0.6 kcal/mol
5. Br.C=C(C)C(=O)C=S; Ea = 46.4 ± 2.1 kcal/mol; reaction energy 21.9 ± 0.6 kcal/mol
6. C=C(CBr)/C(O)=C\S; Ea = 60.3 ± 0.6 kcal/mol; reaction energy 12.7 ± 0.6 kcal/mol

# C=C(CCC)CCOC
1. C=C.C=C(C)CCOC; Ea = 61.6 ± 0.4 kcal/mol; reaction energy 25.3 ± 0.4 kcal/mol
2. CCC[C@H]1C[C@H]1COC; Ea = 81.3 ± 2.0 kcal/mol; reaction energy 8.3 ± 0.4 kcal/mol

# CSC1CNOC1(Cl)Cl
1. CSC1=C(Cl)ONC1.Cl; Ea = 32.4 ± 0.6 kcal/mol; reaction energy 16.4 ± 0.6 kcal/mol
2. CSC(CNCl)C(=O)Cl; Ea = 59.3 ± 2.1 kcal/mol; reaction energy -19.9 ± 0.6 kcal/mol
3. CSC(CNO)=C(Cl)Cl; Ea = 82.3 ± 0.7 kcal/mol; reaction energy 12.5 ± 0.7 kcal/mol